Isomers by computed energy, eV (gas phase, no zero-point energy; best shapes found; machine-learned potential, ±0.02 eV)

| isomer | energy |
|---|---|
| O=C=NCC(=O)F | 0.00 |
| O=C1N=CC(F)O1 | 0.56 |
| O=C=NC(F)C=O | 0.81 |
| O=C/C=N\C(=O)F | 1.07 |
| [C-]#[N+]C(=O)OCF | 1.64 |